Calculated start, saddle point and product (electronic energies, gas phase; from a machine-learned potential, ±0.04 eV)

COC(=O)/C(O)=C/C(=O)CCC#N → COC(=O)C(=O)/C=C(\O)CCC#N ([1,5] hydrogen shift)

22
reactant, positions in Å
C -2.14 -1.01 -0.78
C -0.73 -0.48 -0.90
O -0.15 -0.52 -1.99
C -0.11 0.06 0.29
C 1.15 0.55 0.23
O 1.90 0.58 -0.86
C -2.67 -1.54 -2.11
C -4.03 -2.05 -1.97
N -5.11 -2.45 -1.83
C 1.78 1.12 1.47
O 1.21 1.15 2.53
O 3.01 1.56 1.25
C 3.65 2.10 2.41
H -2.15 -1.79 -0.02
H -2.78 -0.21 -0.40
H -0.64 0.09 1.23
H 1.35 0.18 -1.57
H -2.03 -2.34 -2.48
H -2.66 -0.75 -2.86
H 3.73 1.35 3.19
H 4.64 2.41 2.08
H 3.09 2.95 2.79

22
transition state, 0.23 eV above the reactant
C -2.15 -1.01 -0.76
C -0.76 -0.46 -0.76
O -0.11 -0.47 -1.87
C -0.18 0.07 0.40
C 1.12 0.55 0.27
O 1.76 0.53 -0.83
C -2.58 -1.51 -2.14
C -3.94 -2.05 -2.09
N -5.02 -2.46 -2.03
C 1.80 1.13 1.50
O 1.26 1.18 2.57
O 3.03 1.56 1.23
C 3.71 2.11 2.36
H -2.20 -1.82 -0.03
H -2.83 -0.24 -0.40
H -0.69 0.10 1.34
H 0.91 0.01 -1.57
H -1.91 -2.29 -2.49
H -2.54 -0.71 -2.87
H 3.81 1.37 3.15
H 4.68 2.41 1.99
H 3.16 2.97 2.75

22
product, 0.12 eV relative to the reactant
C -2.13 -1.01 -0.75
C -0.74 -0.45 -0.78
O -0.14 -0.51 -1.96
C -0.12 0.07 0.32
C 1.21 0.57 0.21
O 1.86 0.57 -0.84
C -2.60 -1.51 -2.12
C -3.96 -2.04 -2.05
N -5.03 -2.45 -1.98
C 1.82 1.14 1.49
O 1.23 1.16 2.54
O 3.06 1.58 1.29
C 3.68 2.13 2.46
H -2.18 -1.81 -0.02
H -2.81 -0.23 -0.39
H -0.63 0.11 1.27
H 0.77 -0.12 -1.83
H -1.94 -2.30 -2.48
H -2.57 -0.71 -2.85
H 3.75 1.37 3.23
H 4.67 2.44 2.14
H 3.11 2.97 2.83

Bond lengths, start to saddle to product (Å; atoms in order): O6–H17 0.99, 1.24, 1.63; O3–H17 1.70, 1.17, 1.00